Lowest calculated barriers found (gas phase, electronic energies; relative to separate molecules; closed-shell steps only; machine-learned potential)

{"reactant": "N#CC1=C(N)N1.NC1=N[SiH2]1", "reactions_kcal_mol": [{"product": "NC1=N[Si@H]1N=C=C1N[C@H]1N", "barrier": 29.0, "reaction_energy": -40.0, "error": 0.7, "type": "addition"}, {"product": "N=C1[SiH2]N1C(=N)C1=C(N)N1", "barrier": 30.7, "reaction_energy": -11.7, "error": 0.7, "type": "addition"}]}

* * *

{"reactant": "CCC(C)=C=C(F)P1CCO1", "reactions_kcal_mol": [{"product": "CC/C(C)=C/C(F)=P12CC1O2", "barrier": 55.7, "reaction_energy": 36.2, "error": 2.1}, {"product": "CC/C(C)=C\\C(F)=P12CC1O2", "barrier": 55.9, "reaction_energy": 34.8, "error": 2.2}, {"product": "C=CO/P=C(F)\\C=C(\\C)CC", "barrier": 58.5, "reaction_energy": -9.2, "error": 2.1}]}